Calculated reaction energies (gas phase, electronic energies; products apart; from a machine-learned potential, ±0.02 eV)

O=C=C(Cl)/N=[C:2](/[NH2:1])[Cl:3] → O=C=C(Cl)N=[C:2]=[NH:1].[ClH:3] (loss of hydrogen chloride): broken N1-H4, C2-Cl3; formed Cl3-H4; ΔE = +0.76 eV

O=C=C(Cl)/[N:2]=C(\Cl)[NH2:1] → O=C=C(Cl)[NH:2]C(Cl)=[NH:1] ([1,3] hydrogen shift): broken N1-H3; formed N2-H3; ΔE = -0.04 eV

N/[C:1](Cl)=N/[C:2](=C=O)[Cl:3] → N[C:1](Cl)(N=[C:2]=C=O)[Cl:3] ([1,3] shift of a group): broken C2-Cl3; formed C1-Cl3; ΔE = +1.18 eV